Calculated barriers (gas phase, no zero-point energy; relative to separate molecules; closed-shell steps only)

Reactions of COCC(C)(O)OC
* CO.COCC(C)=O, Ea = 46.6 ± 0.3 kcal/mol
* C=C(COC)OC.O, Ea = 66.7 ± 0.3 kcal/mol
* CO/C=C(\C)OC.O, Ea = 67.9 ± 0.3 kcal/mol
* CO/C=C(/C)OC.O, Ea = 69.0 ± 0.3 kcal/mol
* C.COCC(=O)OC, Ea = 80.4 ± 0.3 kcal/mol
* COC.COC(C)=O, Ea = 85.8 ± 0.3 kcal/mol

Reactions of CC[C@@H](C)[C@@H](NO)[C@H](C)Cl
* C=C[C@H](NO)[C@H](C)CC.Cl, Ea = 57.3 ± 0.7 kcal/mol
* CC[C@@H](C)N[C@@H](O)[C@H](C)Cl, Ea = 82.0 ± 0.7 kcal/mol
* CCC(C)/C=N/O.CCCl, Ea = 96.4 ± 0.7 kcal/mol

Reactions of CC1NC=C1S.O=c1nc(Cl)[pH]o1
* C[C@@H]1N[C@H]([C@]2(O)N=C(Cl)PO2)C1=S, Ea = 26.6 ± 0.9 kcal/mol
* C[C@@H]1N=C[C@@]1(S)[C@]1(O)N=C(Cl)PO1, Ea = 26.8 ± 0.9 kcal/mol
* CC1=C(S)[C@@H](N2C(=O)OP[C@H]2Cl)N1, Ea = 36.1 ± 0.9 kcal/mol

Reactions of CCN(C)SC.COC(=O)CP
* CCN(C)SCC(O)(CP)OC, Ea = 78.0 ± 0.8 kcal/mol

Reactions of COC(O)(CCN)OC(F)(F)F
* COC(=O)CCN.OC(F)(F)F, Ea = 15.6 ± 0.9 kcal/mol
* C=CC(O)(OC)OC(F)(F)F.N, Ea = 72.6 ± 0.8 kcal/mol
* CCN.COC(=O)OC(F)(F)F, Ea = 90.5 ± 0.8 kcal/mol
* COC(F)(F)F.NCCC(=O)O, Ea = 96.9 ± 0.8 kcal/mol
* C=N.COC(C)(O)OC(F)(F)F, Ea = 118.1 ± 0.8 kcal/mol

Reactions of NCC/C(O)=[O+]\CC1CC1
* NCCC(=O)[OH+]CC1CC1, Ea = 48.5 ± 0.7 kcal/mol